Loss of methane, calculated (gas phase, electronic energies; products apart; closed-shell steps only)

barrier, reaction energy in kcal/mol
CC(=O)NC(C)C → C.CC(C)N=C=O: 85.6 ± 0.5, 15.1 ± 0.5
CC1=C(Cl)COP1 → C.ClC1=C=POC1: 112.8 ± 0.5, 58.2 ± 0.5
COCN1CCC2CC=C21 → C.O=CN1CCC2CC=C21: 88.3 ± 2.2, -15.6 ± 0.7
C[C@H](O)P(C)[C@@H](O)C=S → C.CP(C=O)C(O)C=S: 91.9 ± 0.7, 13.9 ± 0.6
C=C(C)/C(=C\O)OC → C.C=C=C(C=O)OC: 79.3 ± 0.4, 24.5 ± 0.3
CCO/C(C)=C/C(C)(O)SN → C.C=C(/C=C(\O)SN)OCC: 84.9 ± 0.8, 13.7 ± 0.8
C/C=N\N(SC)C(C)N → C.C/C=N\N(C=N)SC: 88.1 ± 2.1, 13.2 ± 0.6
CC(C)[C@](C)(N)[C@H](C)N → C.CC(C)C(=N)C(C)N: 82.4 ± 2.1, 10.2 ± 0.6
CS/N=C(\C)Cl → C.C=C(Cl)N=S: 80.0 ± 0.5, 39.7 ± 2.0
CC(=O)NC(C)C → C.C/C=N/C(C)=O: 97.8 ± 0.5, 25.8 ± 0.5